Isomers by computed energy, kJ/mol (electronic energies, gas phase; best shapes found; machine-learned potential, ±3 kJ/mol)

| isomer | energy |
|---|---|
| O=C(O)/C=N/C1CN=C1F | 0 |
| O=C(O)/C=N\C1CN=C1F | 5 |
| OC1=CN(C2CN=C2F)O1 | 304 |

---

| isomer | energy |
|---|---|
| C=C1NC(=[NH2+])C([O-])S1 | 0 |
| C/C(S)=N/C(N)=C=O | 3 |
| C=C(S)NC(N)=C=O | 47 |
| C=C([SH2+])[N-]C(N)=C=O | 294 |